Calculated reaction path (gas phase, electronic energies; ±0.6 kcal/mol)

CC1(C)CC(=S)C1O → C=C(C)C/C(S)=C/O

Start (Å)
C 0.95 -0.12 1.23
C 0.01 -0.33 0.06
C -0.66 -1.69 0.11
C 0.68 0.07 -1.29
C 0.10 1.44 -1.07
S 0.61 2.95 -1.27
C -0.95 0.89 -0.14
O -1.37 1.67 0.93
H 1.44 0.86 1.19
H 0.40 -0.17 2.17
H 1.73 -0.88 1.24
H -1.26 -1.78 1.03
H -1.33 -1.82 -0.74
H 0.07 -2.49 0.11
H 0.22 -0.44 -2.14
H 1.76 0.02 -1.37
H -1.82 0.55 -0.71
H -0.88 2.50 0.89

Saddle point (Å), 28 kcal/mol above the start
C 1.59 -0.23 1.05
C 0.59 -0.78 0.20
C -0.50 -1.64 0.74
C 0.50 -0.20 -1.15
C -0.18 1.13 -0.78
S 0.72 2.40 -0.04
C -1.53 1.19 -0.87
O -2.25 2.26 -0.50
H 1.30 0.96 1.01
H 1.59 -0.57 2.08
H 2.58 -0.15 0.62
H -0.82 -1.29 1.72
H -1.35 -1.69 0.08
H -0.11 -2.66 0.88
H -0.14 -0.78 -1.82
H 1.47 -0.01 -1.61
H -2.13 0.40 -1.29
H -1.61 2.87 -0.10

Product (Å), -2 kcal/mol from the start
C 1.95 -0.80 1.07
C 0.74 -0.83 0.49
C -0.47 -1.37 1.18
C 0.53 -0.27 -0.90
C -0.29 0.99 -0.87
S 0.43 2.45 -0.17
C -1.53 1.07 -1.38
O -2.33 2.15 -1.35
H 0.54 1.99 1.08
H 2.10 -1.18 2.07
H 2.81 -0.40 0.55
H -0.24 -1.69 2.20
H -1.26 -0.62 1.23
H -0.88 -2.22 0.63
H -0.01 -1.01 -1.50
H 1.49 -0.08 -1.37
H -1.98 0.22 -1.88
H -1.87 2.83 -0.84

Changing bonds at start, saddle and product (Å; atoms numbered as listed): C1–H9 1.09, 1.23, 3.13; C2–C7 1.57, 3.09, 3.50; S6–H9 3.33, 1.87, 1.34


O=C1N(CCO)N2CP12 → O=C=PC/N=N/CCO

Start (Å)
O 0.80 2.46 1.01
C 0.26 1.39 1.11
N -0.25 0.57 0.14
C 0.10 0.53 -1.27
C 0.80 -0.77 -1.62
O 1.91 -1.03 -0.79
N -0.55 -0.66 0.88
P -0.03 0.11 2.48
C -1.67 -0.29 1.72
H 0.77 1.38 -1.42
H -0.78 0.65 -1.89
H 0.09 -1.60 -1.60
H 1.18 -0.69 -2.64
H 1.55 -1.35 0.05
H -2.15 -1.14 2.19
H -2.31 0.50 1.36

Saddle point (Å), 22 kcal/mol above the start
O 0.97 2.10 0.83
C 0.24 1.23 1.12
N -0.64 0.55 -0.08
C 0.04 0.49 -1.38
C 0.96 -0.72 -1.49
O 1.98 -0.71 -0.52
N -1.08 -0.55 0.40
P -0.02 0.16 2.56
C -1.63 -0.32 1.69
H 0.61 1.42 -1.46
H -0.72 0.46 -2.16
H 0.37 -1.63 -1.44
H 1.45 -0.68 -2.47
H 1.61 -0.98 0.32
H -2.03 -1.24 2.10
H -2.38 0.48 1.69

Product (Å), -2 kcal/mol from the start
O 1.75 0.68 1.60
C 0.65 0.41 1.88
N -0.51 0.09 -0.01
C -0.16 0.12 -1.44
C 1.28 -0.32 -1.64
O 2.21 0.68 -1.27
N -1.66 -0.26 0.24
P -0.65 0.09 2.91
C -1.99 -0.26 1.65
H -0.26 1.15 -1.77
H -0.86 -0.52 -1.98
H 1.47 -1.26 -1.11
H 1.43 -0.51 -2.70
H 2.24 0.73 -0.31
H -2.43 -1.24 1.86
H -2.79 0.47 1.77

Changing bonds at start, saddle and product (Å; atoms numbered as listed): C2–N3 1.37, 1.63, 2.24; N7–P8 1.85, 2.51, 2.88


CC[C@]1(C)C(=S)[C@H]1C → C=CC(C)(C=S)CC

Start (Å)
C -1.19 1.91 0.52
C -1.21 0.86 -0.58
C 0.02 -0.04 -0.55
C 1.33 0.63 -0.88
C -0.18 -1.43 -0.98
S -0.25 -2.48 -2.18
C -0.04 -1.20 0.47
C 1.16 -1.74 1.20
H -2.11 2.50 0.50
H -1.10 1.44 1.50
H -0.36 2.60 0.40
H -2.10 0.24 -0.48
H -1.27 1.33 -1.56
H 2.15 -0.09 -0.91
H 1.58 1.39 -0.15
H 1.27 1.10 -1.87
H -0.97 -1.22 1.03
H 0.96 -2.76 1.54
H 1.39 -1.13 2.07
H 2.03 -1.78 0.56

Saddle point (Å), 57 kcal/mol above the start
C -1.41 1.92 0.20
C -1.08 0.72 -0.68
C 0.17 -0.00 -0.23
C 1.42 0.84 -0.23
C 0.19 -1.44 -0.72
S -0.60 -2.47 -1.77
C -0.06 -1.08 0.78
C 1.14 -1.86 0.95
H -2.35 2.37 -0.11
H -1.52 1.62 1.24
H -0.65 2.69 0.15
H -1.91 0.01 -0.69
H -0.94 1.04 -1.71
H 2.33 0.25 -0.07
H 1.38 1.59 0.56
H 1.52 1.35 -1.18
H -1.02 -1.32 1.20
H 1.03 -2.91 1.17
H 2.09 -1.40 1.23
H 1.39 -1.80 -0.47

Product (Å), -10 kcal/mol from the start
C -1.33 1.59 0.40
C -1.08 0.53 -0.66
C 0.19 -0.30 -0.44
C 1.44 0.59 -0.45
C 0.38 -1.34 -1.52
S -0.65 -1.76 -2.69
C 0.06 -1.09 0.84
C 0.94 -1.13 1.84
H -2.27 2.10 0.22
H -1.37 1.15 1.40
H -0.54 2.35 0.41
H -1.93 -0.15 -0.70
H -1.03 0.99 -1.65
H 2.34 -0.01 -0.39
H 1.43 1.28 0.39
H 1.47 1.17 -1.38
H -0.85 -1.69 0.91
H 0.75 -1.73 2.72
H 1.85 -0.55 1.83
H 1.33 -1.86 -1.44

Bond lengths, start to saddle to product (Å; atoms in order): C5–C7 1.47, 1.57, 2.39; C8–H20 1.09, 1.44, 3.39; C5–H20 2.72, 1.27, 1.09